Calculated relative energies of isomers, kJ/mol (gas phase, no zero-point energy; best shapes found; ±2 kJ/mol)

C=C1CSN(N)C1  0
NN1SC[C@@H]2C[C@@H]21  23
N/N=C1/CC1CS  63
N/N=S1/CC2CC21  211

COC(=O)C[C@@H]1CNC[C@@H]1C  0
C=C(C)C(CN)CC(=O)OC  32
C=C(OC)OC/C(C)=C/CN  192

O=C/C=C\COc1ccccc1  0
O=CC/C=C/Oc1ccccc1  2
C(=C\C1CO1)/Oc1ccccc1  90
OCC=C=COc1ccccc1  105
C1=C[C@@H]2C(=CC1)OC=C2[C@@H]1CO1  165

CP1C=CCO1  0
CC1=POCC1  0
CC1=CCOP1  21
C=CC(C)P=O  31
C[C@@H]1[C@H]2COP12  79
C=CC1COP1  103
CC1=PC1CO  158